Lowest calculated barriers found (gas phase, electronic energies; reactants and products apart; closed-shell steps only)

**CC(=O)[C@H]1C2=C[C@@H]21**

| product | barrier (kcal/mol) | reaction energy (kcal/mol) |
|---|---|---|
| CC(=O)C=C1C=C1 | 36.4 ± 0.3 | -28.0 ± 0.3 |

---

**CC(=O)OC(=O)CC(N)=O**

| product | barrier (kcal/mol) | reaction energy (kcal/mol) |
|---|---|---|
| CC(=O)O.NC(=O)C=C=O | 34.3 ± 0.7 | +22.1 ± 0.7 |
| C=C=O.NC(=O)CC(=O)O | 39.1 ± 0.7 | +25.0 ± 0.7 |
| C=C(O)OC(C)=O.N=C=O | 49.5 ± 0.7 | +32.6 ± 0.7 |
| CC(=O)OC1(O)CC(=O)N1 | 60.7 ± 0.7 | +15.5 ± 0.7 |
| CC(=O)OC1(O)CC(=N)O1 | 67.7 ± 0.7 | +27.1 ± 0.7 |
| CC(=O)O/C(O)=C/C(N)=O | 69.6 ± 0.7 | +5.3 ± 0.7 |
| CC(=O)OCC(N)=O.[C-]#[O+] | 97.6 ± 0.7 | +13.2 ± 0.7 |

---

**C#CCC(=O)OC(=O)Cc1ccc(Cl)cc1**

| product | barrier (kcal/mol) | reaction energy (kcal/mol) |
|---|---|---|
| O=C1C=C=COC(Cc2ccc(Cl)cc2)O1 | 67.1 ± 1.2 | +22.5 ± 1.1 |
| C#CC[C@]12OC(=O)CC3=C[C@H]1C(Cl)=C[C@@H]3O2 | 71.2 ± 1.1 | +60.2 ± 1.1 |

---

**C#CCSC#N.N#CN1CSC1**

| product | barrier (kcal/mol) | reaction energy (kcal/mol) |
|---|---|---|
| N#CSC=C=CC(=N)N1CSC1 | 28.3 ± 0.9 | -25.5 ± 0.8 |
| N#CSC/C1=C/N=C=NCSC1 | 66.7 ± 0.9 | -53.3 ± 0.8 |